Lowest calculated barriers found (gas phase, electronic energies)

C=C(N=O)[SiH](CCN)C(C)C

| product | barrier (kcal/mol) | reaction energy (kcal/mol) | kind |
|---|---|---|---|
| CC(C)[SiH](CCN)C1=NOC1 | 32.9 ± 0.8 | -5.3 ± 0.8 | ring closure (ring of 4) |
| C=C1[NH+]([O-])NCC[SiH]1C(C)C | 43.2 ± 2.2 | 13.1 ± 0.8 |  |
| C=C([N-]O)[SiH](CC=[NH2+])C(C)C | 43.8 ± 2.1 | 36.1 ± 2.2 | [1,6] hydrogen shift |
| C=C([NH+]=O)[Si-](CCN)C(C)C | 46.0 ± 0.8 | 24.9 ± 2.1 | [1,3] hydrogen shift |